Computed reactant, transition state and product (gas phase, no zero-point energy; ±6 kJ/mol)

COCC(C)(OC)ON → C=O.COCC(C)ON (loss of formaldehyde)

22
reactant, positions in Å
C 2.8 0.3 1.4
O 1.4 0.2 1.3
C 0.9 0.2 0.0
C -0.6 0.1 -0.0
C -1.2 1.1 1.0
O -1.1 0.5 -1.3
C -0.6 -0.2 -2.4
O -0.8 -1.2 0.3
N -2.3 -1.4 0.4
H 3.3 -0.6 0.8
H 3.2 1.2 0.9
H 3.1 0.2 2.4
H 1.4 -0.6 -0.6
H 1.2 1.2 -0.5
H -2.3 1.0 0.9
H -0.9 2.1 0.8
H -1.0 0.8 2.0
H -0.6 -1.3 -2.2
H 0.4 0.1 -2.6
H -1.3 -0.0 -3.2
H -2.5 -2.0 -0.4
H -2.3 -2.1 1.2

22
transition state, 384 kJ/mol above the reactant
C 3.0 0.0 1.4
O 1.7 -0.2 1.5
C 1.0 0.1 0.3
C -0.5 -0.0 0.5
C -1.2 0.8 1.4
O -1.4 1.6 -2.7
C -0.9 0.4 -3.1
O -0.8 -1.4 0.3
N -2.3 -1.6 0.5
H 3.5 -0.7 0.7
H 3.3 1.0 1.1
H 3.5 -0.2 2.4
H 1.3 -0.6 -0.5
H 1.2 1.1 -0.0
H -2.3 0.9 1.1
H -0.8 1.8 1.4
H -1.2 0.5 2.4
H -0.9 -0.2 -2.2
H 0.2 0.5 -3.3
H -1.4 -0.1 -3.8
H -2.5 -2.1 -0.3
H -2.3 -2.2 1.3

22
product, 64 kJ/mol relative to the reactant
C 2.7 0.1 1.3
O 1.3 -0.0 1.4
C 0.7 0.3 0.2
C -0.8 0.1 0.3
C -1.4 0.8 1.5
O 0.0 1.3 -2.9
C 0.3 0.2 -3.4
O -1.0 -1.3 0.4
N -2.4 -1.6 0.2
H 3.1 -0.6 0.6
H 3.0 1.1 1.1
H 3.1 -0.1 2.3
H 1.1 -0.4 -0.6
H 0.9 1.3 -0.1
H -2.5 0.6 1.5
H -1.3 1.9 1.4
H -1.0 0.5 2.4
H -1.3 0.4 -0.6
H 1.4 -0.1 -3.5
H -0.4 -0.4 -3.9
H -2.4 -2.4 -0.4
H -2.7 -2.0 1.1

Bond lengths, start to saddle to product (Å; atoms in order): C4-O6 1.41, 3.66, 3.50; C7-H18 1.09, 1.10, 3.23; C4-H18 2.59, 2.67, 1.09